Computed reactions and their energies (gas phase, electronic energies; reactants and products apart; closed-shell steps only)

**CC[C@@]1(CF)[C@@H]2OC[C@H]1O2**
  CC/C(=C/OCC=O)CF   energy change -7.9 ± 0.7 kcal/mol
  CC/C(=C/COC=O)CF   energy change -28.6 ± 0.7 kcal/mol
  CC[C@](C=O)(CF)[C@H]1CO1   energy change -4.5 ± 0.7 kcal/mol


**CCC1(C)CC(=O)O1**
  C=C(C)CC.O=C=O   energy change -8.0 ± 0.3 kcal/mol  (retro-[2+2] cycloaddition)
  C=C=O.CCC(C)=O   energy change +28.1 ± 0.3 kcal/mol  (retro-[2+2] cycloaddition)
  CCC(C)(O)C=C=O   energy change +19.0 ± 0.3 kcal/mol
  CCC1(C)C=C(O)O1   energy change +32.6 ± 0.3 kcal/mol  ([1,3] hydrogen shift)


**O=NSS.O=S=S**
  O=NS(=O)SSS   energy change -7.1 ± 0.5 kcal/mol


**CC1=CC(=S)N1.ClC1(Cl)NS1**
  CC1=CC(S)(N2SC2(Cl)Cl)N1   energy change -12.0 ± 0.8 kcal/mol  (addition)


**CC(ON)C(C)(C)O**
  CC(C)=O.CC=O.N   energy change -19.3 ± 0.6 kcal/mol
  C=C(C)C(C)ON.O   energy change +17.1 ± 0.6 kcal/mol  (loss of water)
  CC(C)=C(C)ON.O   energy change +16.1 ± 0.6 kcal/mol  (loss of water)
  CC(C)=O.CCON   energy change +13.8 ± 0.6 kcal/mol  (loss of acetone)
  C.CC(=O)C(C)ON   energy change +9.9 ± 0.6 kcal/mol  (loss of methane)


**CCC(O)C=O.COC1(S)CO1**
  CC[C@@H](O)[C@H](O)S[C@@]1(OC)CO1   energy change -14.9 ± 0.8 kcal/mol  (addition)


**CC/C=C/C1CN(F)BO1**
  CC/C=C/C1C=[NH+][BH-](F)O1   energy change -64.5 ± 0.7 kcal/mol
  CCC=C=CCN(F)BO   energy change +14.4 ± 0.7 kcal/mol


**O=C=C=C1CC12CNN2**
  C=C(C#C[O-])C1=[NH+]NC1   energy change -6.6 ± 0.6 kcal/mol  (ring opening)
  C=NNC1=C(C=C=O)C1   energy change -19.3 ± 0.6 kcal/mol


**C/C=C1\[C@@H](CN)[C@]1(C)S**
  CC/C(=C/CN)C(C)=S   energy change -19.9 ± 0.6 kcal/mol
  C=N.CCC1=CC1(C)S   energy change +34.3 ± 0.6 kcal/mol
  C/C=C1\[C-](C[NH3+])C1(C)S   energy change +60.4 ± 0.7 kcal/mol  ([1,3] hydrogen shift)


**C=C(O)OCOC(=O)F**
  C=O.O=C(O)CC(=O)F   energy change -8.1 ± 0.6 kcal/mol  (loss of formaldehyde)
  C=C=O.O=C(F)OCO   energy change +6.9 ± 0.6 kcal/mol  (loss of ketene)
  CC(=O)OCOC(=O)F   energy change -27.5 ± 0.6 kcal/mol  ([1,3] hydrogen shift)
  C=C(OCO)OC(=O)F   energy change +5.0 ± 0.6 kcal/mol
  O=C1OCOC1(O)CF   energy change -6.9 ± 0.6 kcal/mol
  C#COCOC(=O)F.O   energy change +43.3 ± 0.6 kcal/mol  (loss of water)


**C=C(C)C(N)CC(C)=S**
  C=C(C)SC/C(C)=C/N   energy change +0.6 ± 0.6 kcal/mol  ([3,3] sigmatropic shift)
  C=C(C)C(N)/C=C(/C)S   energy change +2.2 ± 0.6 kcal/mol
  C=C(S)CC(N)C(=C)C   energy change +5.0 ± 0.6 kcal/mol  ([1,3] hydrogen shift)


**CC(=S)C(S)CC=N**
  C[C@@]1(S)S[C@@H]1CC=N   energy change -1.3 ± 0.6 kcal/mol
  CC(=S)[C@@H]1C[C@H](N)S1   energy change -3.8 ± 0.6 kcal/mol
  C=C1SNCCC1S   energy change -1.4 ± 0.6 kcal/mol
  CC1=C(S)CCNS1   energy change -6.5 ± 0.6 kcal/mol
  CC(=S)C=S.CC=N   energy change +19.5 ± 0.6 kcal/mol